Calculated relative energies of isomers, kcal/mol (gas phase, electronic energies; best shapes found; machine-learned potential, ±0.7 kcal/mol)

C/N=N/C1(C)CCCS1 < C=NNC1(C)CCCS1 < CC1=NN(C)CCCS1 < C=N/N=C(/C)CCCS < CN/N=C(/C)CCC=S < C=CCC(C)(S)/N=N/C
0.0, 0.7, 4.0, 10.3, 17.6, 19.7